Computed reactions, easiest found (gas phase, electronic energies; relative to separate molecules)

From C=CC1=CC(=O)OC1=O.S

| product | reaction energy (kJ/mol) | barrier (kJ/mol) |
|---|---|---|
| O=C1C/C(=C\CS)C(=O)O1 | -71 ± 3 | 140 ± 3 |
| C/C=C1/C(=O)OC(=O)C1S | -73 ± 3 | 150 ± 3 |
| C=CC1=CC(=O)OC1(O)S | -3 ± 3 | 172 ± 3 |
| O=C1C=C(CCS)C(=O)O1 | -79 ± 3 | 190 ± 3 |
| C=C[C@H]1C(=O)OC(=O)[C@@H]1S | -46 ± 3 | 216 ± 3 |
| C=CC1(S)C=C(O)OC1=O | 35 ± 3 | 235 ± 9 |